Computed reactant, transition state and product (gas phase, electronic energies; machine-learned potential, ±0.6 kcal/mol)

CC1CCCSBS1 → BSCCCC(C)=S

Start (Å)
C -1.20 1.52 1.60
C -0.45 0.47 0.80
C -0.36 0.85 -0.66
C 0.42 -0.13 -1.54
C 0.03 -1.59 -1.30
S 1.10 -2.50 -0.14
B 1.71 -1.39 1.12
S 1.18 0.24 1.59
H -2.20 1.66 1.18
H -1.30 1.24 2.64
H -0.68 2.48 1.56
H -0.96 -0.49 0.91
H -1.39 0.92 -1.04
H 0.08 1.84 -0.75
H 0.23 0.12 -2.58
H 1.49 -0.01 -1.37
H 0.14 -2.16 -2.22
H -1.01 -1.69 -0.99
H 2.62 -1.83 1.74

Saddle point (Å), 51.1 kcal/mol above the start
C -0.80 1.33 1.81
C 0.15 0.76 0.80
C -0.34 0.82 -0.63
C 0.39 0.01 -1.69
C 0.13 -1.49 -1.60
S 1.07 -2.32 -0.29
B 0.57 -1.33 1.16
S 1.75 0.55 1.20
H -1.83 1.05 1.61
H -0.51 1.03 2.82
H -0.72 2.42 1.75
H -0.59 -0.97 1.15
H -1.41 0.57 -0.63
H -0.28 1.89 -0.88
H 0.03 0.36 -2.66
H 1.46 0.20 -1.64
H 0.43 -1.98 -2.52
H -0.94 -1.69 -1.45
H 0.91 -1.65 2.25

Product (Å), 40.0 kcal/mol from the start
C -0.09 1.39 1.98
C 0.70 1.22 0.72
C -0.14 1.05 -0.52
C 0.47 0.21 -1.65
C 0.11 -1.27 -1.55
S 0.64 -2.05 0.00
B -0.83 -2.25 0.93
S 2.32 1.29 0.70
H -0.60 0.45 2.20
H 0.53 1.67 2.81
H -0.88 2.14 1.83
H -1.88 -1.91 0.48
H -1.11 0.64 -0.23
H -0.33 2.06 -0.89
H 0.09 0.57 -2.61
H 1.55 0.34 -1.65
H 0.60 -1.82 -2.36
H -0.96 -1.42 -1.64
H -0.72 -2.74 2.00

Bond lengths, start to saddle to product (Å; atoms in order): C2–H12 1.09, 1.92, 4.07; B7–S8 1.78, 2.22, 4.75; B7–H12 2.82, 1.22, 1.19


CCN1C=CCNC1F → CCN1C=CCN=C1.F (loss of hydrogen fluoride)

Start (Å)
C 1.48 -0.28 2.40
C 0.74 0.67 1.48
N 0.03 -0.04 0.42
C 0.80 -0.61 -0.60
C 0.34 -0.82 -1.84
C -1.04 -0.40 -2.21
N -1.83 -0.24 -0.99
C -1.20 0.53 0.01
F -0.95 1.87 -0.46
H 2.02 0.29 3.16
H 2.22 -0.87 1.86
H 0.79 -0.95 2.89
H 1.42 1.42 1.05
H -0.01 1.22 2.05
H 1.79 -0.91 -0.30
H 0.98 -1.28 -2.57
H -1.52 -1.17 -2.81
H -1.01 0.52 -2.81
H -2.74 0.15 -1.18
H -1.86 0.67 0.86

Saddle point (Å), 25.6 kcal/mol above the start
C 1.21 -0.53 2.43
C 0.88 0.65 1.52
N 0.26 0.22 0.27
C 1.05 -0.24 -0.80
C 0.51 -0.62 -1.95
C -0.98 -0.58 -2.17
N -1.68 -0.18 -0.95
C -1.05 0.30 0.11
F -2.18 2.14 -0.35
H 1.70 -0.18 3.33
H 1.88 -1.23 1.93
H 0.30 -1.06 2.71
H 1.78 1.21 1.26
H 0.20 1.34 2.00
H 2.11 -0.23 -0.61
H 1.14 -0.93 -2.76
H -1.34 -1.56 -2.48
H -1.21 0.13 -2.96
H -2.48 0.44 -1.06
H -1.65 0.69 0.92

Product (Å), -6.5 kcal/mol from the start
C 1.40 -0.80 2.40
C 0.98 0.45 1.64
N 0.35 0.13 0.37
C 1.15 -0.24 -0.72
C 0.59 -0.48 -1.91
C -0.90 -0.46 -2.04
N -1.52 0.40 -1.03
C -0.91 0.58 0.07
F -3.83 1.58 -1.24
H 1.89 -0.52 3.34
H 2.09 -1.40 1.82
H 0.53 -1.41 2.63
H 1.85 1.09 1.46
H 0.27 1.03 2.22
H 2.21 -0.25 -0.54
H 1.22 -0.69 -2.76
H -1.32 -1.46 -1.94
H -1.20 -0.09 -3.02
H -2.98 1.13 -1.20
H -1.39 1.17 0.85

Changing bonds at start, saddle and product (Å; atoms numbered as listed): N7–H19 1.01, 1.03, 1.64; C8–F9 1.44, 2.21, 3.35; F9–H19 2.58, 1.87, 0.96